[1,2] shift of a group, calculated barrier and reaction energy (electronic energies, gas phase; ±0.7 kcal/mol)

barrier, reaction energy in kcal/mol
- O=N[C@]1(F)CO[C@@H]1O → [O-][N+]1=C(F)COC1O: 37.8, -17.4
- C[N+]1=N[C@]2(C=[BH-]1)[C@](C)(Br)[C@]21NP1 → CN1B[C@H]2C(=N1)[C@@]1(NP1)[C@@]2(C)Br: 13.0, -25.9
- C=N[SiH](C(C)=O)C1=NON1 → C=N[SiH](C(C)=O)N1[C-]=[NH+]O1: 35.7, 22.6
- O=C1C[C@](Cl)(Br)S[C@]12C=C2F → O=C1C[C-](Cl)[S+](Br)C12C=C2F: 32.2, 19.8
- CC(=O)SN=O → CC(=O)[N+]([O-])=S: 31.2, 4.6